Calculated reactions, lowest barriers found (electronic energies, gas phase; products apart; closed-shell steps only; from a machine-learned potential, ±0.6 kcal/mol)

product, barrier, reaction energy (kcal/mol)

C=C(O)C(Br)COC
COCC(Br)C(C)=O	62.1	-9.7
C=C(O)CC(Br)OC	64.6	-4.4
C#CC(Br)COC.O	83.5	34.1
C[C@]1(O)COC[C@H]1Br	93.0	-17.2
C=C=O.COCCBr	96.0	17.8